Lowest calculated barriers found (gas phase, no zero-point energy; reactants and products apart)

From C=C[C@@]1(F)CC[C@@H](N)O1
1. C=CC(O)(F)CCC=N; Ea = 49 ± 1 kcal/mol; reaction energy 8 ± 1 kcal/mol
2. F[C@]12CCN[C@H](CC1)O2; Ea = 71 ± 1 kcal/mol; reaction energy -3 ± 1 kcal/mol
3. C=CC(F)(CC)OC=N; Ea = 99 ± 1 kcal/mol; reaction energy 14 ± 1 kcal/mol

* * *

From C=C1SN2OC12.Cl[C@@H]1PS[C@H]1Cl
1. Cl[C@@H]1SP(C[C@H]2SN3O[C@@H]23)[C@H]1Cl; Ea = 31 ± 1 kcal/mol; reaction energy -27 ± 1 kcal/mol

* * *

From C/C=C(/N)C(=S)Br
1. C=C/C(N)=C(\S)Br; Ea = 28 ± 1 kcal/mol; reaction energy -1 ± 1 kcal/mol
2. CC1SC(Br)=C1N; Ea = 30 ± 2 kcal/mol; reaction energy 0 ± 1 kcal/mol
3. CC(Br)C(N)=C=S; Ea = 42 ± 1 kcal/mol; reaction energy 4 ± 1 kcal/mol

* * *

From C=C(F)C(O)N(C)SC
1. C=C(F)C=O.CNSC; Ea = 43 ± 1 kcal/mol; reaction energy 15 ± 1 kcal/mol
2. C/C(F)=C/O.C=NSC; Ea = 52 ± 1 kcal/mol; reaction energy 14 ± 1 kcal/mol
3. C/C(F)=C\O.C=NSC; Ea = 54 ± 1 kcal/mol; reaction energy 17 ± 1 kcal/mol
4. C#CC(O)N(C)SC.F; Ea = 76 ± 1 kcal/mol; reaction energy 29 ± 1 kcal/mol
5. C=C1CSN(C)C1O.F; Ea = 86 ± 1 kcal/mol; reaction energy -3 ± 1 kcal/mol

* * *

From C=CNF.CNOC=O
1. CNOC(O)C/C=N/F; Ea = 20 ± 1 kcal/mol; reaction energy -19 ± 1 kcal/mol
2. CNOC(O)C/C=N\F; Ea = 32 ± 1 kcal/mol; reaction energy -19 ± 1 kcal/mol
3. C[NH+]([O-])C(CC=O)NF; Ea = 35 ± 1 kcal/mol; reaction energy -2 ± 1 kcal/mol
4. C=CN(F)C(O)ONC; Ea = 39 ± 1 kcal/mol; reaction energy -4 ± 1 kcal/mol

* * *

From CC=C=C(CC)CBr
1. Br.C=C(C#CC)CC; Ea = 43 ± 1 kcal/mol; reaction energy 17 ± 1 kcal/mol
2. C=C.CCC#CCBr; Ea = 60 ± 1 kcal/mol; reaction energy 30 ± 1 kcal/mol
3. CC1C=C(CBr)CC1; Ea = 102 ± 1 kcal/mol; reaction energy -28 ± 1 kcal/mol

* * *

From C[C@@H](S)[C@H](O)CC=N
1. C[C@@H](S)[C@H]1C[C@H](N)O1; Ea = 51 ± 1 kcal/mol; reaction energy 8 ± 1 kcal/mol
2. C[C@@H](S)[C@H](O)/C=C\N; Ea = 61 ± 1 kcal/mol; reaction energy 4 ± 1 kcal/mol
3. C=CC(O)CC=N.S; Ea = 72 ± 1 kcal/mol; reaction energy 27 ± 1 kcal/mol
4. C/C=C(/O)CC=N.S; Ea = 77 ± 2 kcal/mol; reaction energy 21 ± 1 kcal/mol
5. CC=S.N=CCCO; Ea = 89 ± 2 kcal/mol; reaction energy 26 ± 1 kcal/mol
6. CC(S)C=O.CC=N; Ea = 91 ± 1 kcal/mol; reaction energy 17 ± 1 kcal/mol
7. CCS.N=CCC=O; Ea = 93 ± 1 kcal/mol; reaction energy 21 ± 1 kcal/mol

* * *

From C=CS[C@@](N)(CF)[C@H]1CO1
1. CC=S.N=C(CF)C1CO1; Ea = 36 ± 1 kcal/mol; reaction energy 15 ± 1 kcal/mol
2. C=CSC(N)(CF)C(C)=O; Ea = 62 ± 2 kcal/mol; reaction energy -29 ± 1 kcal/mol
3. C=CSC(N)(CF)CC=O; Ea = 62 ± 2 kcal/mol; reaction energy -22 ± 1 kcal/mol